Computed reactions and their energies (gas phase, no zero-point energy; products apart; ±0.6 kcal/mol)

Reactions of C=CC(C=N)(CO)SN
1. C/C=C(\C=N)SN.C=O; ΔE 16 kcal/mol  (loss of formaldehyde)
2. C=C[C@]1(CO)SN[C@H]1N; ΔE 3 kcal/mol
3. C#C.N/C=C(\CO)SN; ΔE 37 kcal/mol  (loss of acetylene)
4. C[C@H]1OC[C@]1(C=N)SN; ΔE 7 kcal/mol
5. NSC1(CO)C=NCC1; ΔE -17 kcal/mol
6. C=CC(C=N)SN.C=O; ΔE 20 kcal/mol  (loss of formaldehyde)